Isomers, calculated energies in kcal/mol (electronic energies, gas phase; best shapes found; ±0.7 kcal/mol)

isomer,energy
C/C(O)=C(\C=O)NCC=N,0
C[C@]1(O)C(=C=O)NC[C@@H]1N,8
CC(=O)C(N)CNC=C=O,11
CNC(=C=O)C(C)(O)C=N,17
C[C@]1(O)C2=C([O-])N[C@H]1C[NH2+]2,27
CC(=O)C(N)CNC#CO,38